[R]C=CC#N with 2-methoxybutadiene ([4+2] cycloaddition): computed barriers for 5 substituents R (gas phase, no zero-point energy; relative to separate molecules; lowest routes found; ±0.03 eV)

R = bromo: C=CC(=C)OC.N#C/C=C/Br → COC1=CC[C@@H](C#N)[C@H](Br)C1

R,barrier / eV,reaction energy / eV
ethyl,1.05,-1.84
bromo,0.86,-2.07
2-hydroxyethyl,0.97,-1.85
chloro,0.85,-2.03
H,0.92,-1.96